Lowest calculated barriers found (electronic energies, gas phase; products apart; closed-shell steps only; from a machine-learned potential, ±0.5 kcal/mol)

COc1ccc(C2CN2CC(C)=O)cc1
1. COC1=CC/C(=C\C=N\CC(C)=O)C=C1; energy change 9 kcal/mol; barrier 72 kcal/mol

CC(C)C(Br)CN
1. Br.CC(C)=CCN; energy change 22 kcal/mol; barrier 49 kcal/mol
2. Br.CC(C)/C=C/N; energy change 18 kcal/mol; barrier 51 kcal/mol
3. CC(C)(Br)CCN; energy change -1 kcal/mol; barrier 58 kcal/mol
4. C=N.CC(C)CBr; energy change 23 kcal/mol; barrier 108 kcal/mol
5. CC(C)C(Br)C=N.[H][H]; energy change 31 kcal/mol; barrier 108 kcal/mol

C#CCC1CN1c1ccc(N)cc1
1. C#C/C=C/C/N=C1\C=CC(N)=CC1; energy change 15 kcal/mol; barrier 53 kcal/mol
2. C#CCC(=C)/N=C1/C=CC(N)=CC1; energy change 11 kcal/mol; barrier 65 kcal/mol